Reactions found by calculation (gas phase, no zero-point energy; products apart; closed-shell steps only; from a machine-learned potential, ±0.5 kcal/mol)

F/C(Cl)=[C:1](\[SH:2])[Cl:3]>>FC(Cl)=[C:1]=[S:2].[ClH:3]
broken C1-Cl3, S2-H4; formed Cl3-H4
barrier 59 kcal/mol   reaction energy 25 kcal/mol

Cl/C(=[C:2](\Cl)[F:1])[SH:3]>>ClC1=[C:2](Cl)[S:3]1.[FH:1]
broken F1-C2, S3-H4; formed F1-H4, C2-S3
barrier 60 kcal/mol   reaction energy 43 kcal/mol

F/C(Cl)=[C:1](\[SH:2])[Cl:3]>>F/C(Cl)=[C-:1]/[SH+:2][Cl:3]
broken C1-Cl3; formed S2-Cl3
barrier 74 kcal/mol   reaction energy 45 kcal/mol

S/[C:3](=[C:2](/Cl)[F:1])[Cl:4]>>S[C:3]([F:1])=[C:2](Cl)[Cl:4]
broken F1-C2, C3-Cl4; formed F1-C3, C2-Cl4
barrier 97 kcal/mol   reaction energy 1 kcal/mol